Computed reactions and barriers (gas phase, no zero-point energy; relative to separate molecules; products apart, ions in contact; closed-shell steps only)

reactant: N[Si]1(CS)C[NH:1]1.SC1OC[C:3]1=[CH2:2]
product: N[Si@]1(CS)C[N:1]1[CH2:2][C@H:3]1CO[C@H]1S
bonds: broken N1–H4; formed N1–C2, H4–C3
reaction energy: -20.2 ± 0.8 kcal/mol
barrier: 48.8 ± 0.8 kcal/mol

reactant: C#C/C=C\[CH:1]=[CH2:2].CCB(N)C[OH:3]
product: C#C/C=C\[CH:1]([CH3:2])[O:3]CB(N)CC
bonds: broken O3–H4; formed C1–O3, C2–H4
reaction energy: -15.8 ± 0.8 kcal/mol
barrier: 52.8 ± 0.9 kcal/mol

reactant: C[NH+:4](C)COC(CC[C:2](=O)[OH:3])=[O:1]
product: C[N:4](C)C/[O+]=C1/CC[C:2](=O)[O:1]1.[OH2:3]
bonds: broken C2–O3, N4–H5; formed O1–C2, O3–H5
reaction energy: +34.8 ± 0.8 kcal/mol
barrier: 44.4 ± 0.8 kcal/mol

reactant: C[NH+](C)COC(=O)C[CH2:1]C(O)=[O:2]
product: C[NH+](C)COC(=O)C[CH:1]=C(O)[OH:2]
bonds: broken C1–H3; formed O2–H3
reaction energy: +28.9 ± 0.8 kcal/mol
barrier: 79.9 ± 0.9 kcal/mol

reactant: C[NH+](C)COC(=O)C[CH2:1][C:2](=O)[OH:3]
product: C[NH+](C)COC(=O)C[CH3:1].O=[C:2]=[O:3]
bonds: broken C1–C2, O3–H4; formed C1–H4
reaction energy: -3.7 ± 0.8 kcal/mol
barrier: 84.3 ± 0.8 kcal/mol

reactant: C[NH+:2]([CH2:1]OC(=O)CCC(=O)O)[CH3:3]
product: C/[NH+:2]=[CH:1]/OC(=O)CCC(=O)O.[CH4:3]
bonds: broken C1–H4, N2–C3; formed C3–H4
reaction energy: +19.6 ± 0.8 kcal/mol
barrier: 102.2 ± 0.9 kcal/mol

reactant: CC(/[O+]=C\C1=C[CH2:2][CH2:1]1)=[O:3]
product: CC1=[O+:3][CH2:1]C(C=[CH2:2])=CO1
bonds: broken C1–C2; formed C1–O3
reaction energy: -18.4 ± 0.4 kcal/mol
barrier: 25.6 ± 0.4 kcal/mol

reactant: C1=C(/C=[O+]\C([CH3:1])=[O:2])CC1
product: C1=C(/C=[O+]\C(=[CH2:1])[OH:2])CC1
bonds: broken C1–H3; formed O2–H3
reaction energy: +21.0 ± 0.4 kcal/mol
barrier: 82.7 ± 0.4 kcal/mol

reactant: CC1=N[C:1](F)(Cl)[C:2](C)=[N:3][O:4]1
product: CC(/N=[C:1](/F)Cl)=[O:4].C[C:2]#[N:3]
bonds: broken C1–C2, N3–O4
reaction energy: -16.5 ± 0.7 kcal/mol
barrier: 33.3 ± 0.7 kcal/mol

reactant: CC1=NOC([CH3:1])=N[C:2]1(F)[Cl:3]
product: CC1=NOC(=[CH2:1])N=[C:2]1F.[ClH:3]
bonds: broken C1–H4, C2–Cl3; formed Cl3–H4
reaction energy: +25.5 ± 0.7 kcal/mol
barrier: 40.9 ± 0.8 kcal/mol

reactant: CC1=N[O:4][C:1](C)=[N:2][C:3]1(F)Cl
product: C/C(N=[O:4])=[C:3](\F)Cl.C[C:1]#[N:2]
bonds: broken C1–O4, N2–C3
reaction energy: +43.9 ± 0.7 kcal/mol
barrier: 66.7 ± 0.7 kcal/mol

reactant: CC1=NOC([CH3:1])=[N:2]C1(F)Cl
product: CC1=NOC(=[CH2:1])[NH:2]C1(F)Cl
bonds: broken C1–H3; formed N2–H3
reaction energy: +17.4 ± 0.7 kcal/mol
barrier: 70.5 ± 0.7 kcal/mol

reactant: CC1=NC(F)(Cl)C([CH3:1])=[N:2]O1
product: CC1=NC(F)(Cl)C(=[CH2:1])[NH:2]O1
bonds: broken C1–H3; formed N2–H3
reaction energy: +17.5 ± 0.7 kcal/mol
barrier: 71.4 ± 0.7 kcal/mol

reactant: c1coc([CH:2]2CCC[CH+:1]C2)c1
product: C1=CC(=[C:2]2CCC[CH2:1]C2)[O+]=C1
bonds: broken C2–H3; formed C1–H3
reaction energy: -35.8 ± 0.5 kcal/mol
barrier: 5.7 ± 0.5 kcal/mol

reactant: CC[C:1](S)(C(C)=[O:3])[SiH3:2]
product: CC/[C:1](S)=C(\C)[O:3][SiH3:2]
bonds: broken C1–Si2; formed Si2–O3
reaction energy: -12.4 ± 0.6 kcal/mol
barrier: 26.3 ± 0.6 kcal/mol

reactant: CCC([SiH3])([SH:1])[C:2](C)=[O:3]
product: CC[C@]1([SiH3])[S:1][C@:2]1(C)[OH:3]
bonds: broken S1–H4; formed S1–C2, O3–H4
reaction energy: +7.0 ± 0.6 kcal/mol
barrier: 33.9 ± 0.6 kcal/mol

reactant: CC([C:3]([SiH3])(S)[CH2:2][CH3:1])=[O:4]
product: C/C(=[C:3](/[SiH3])S)[OH:4].[CH2:1]=[CH2:2]
bonds: broken C1–H5, C2–C3; formed O4–H5
reaction energy: +31.9 ± 0.6 kcal/mol
barrier: 57.0 ± 0.6 kcal/mol

reactant: CC(=O)[C:3]([SiH3])([CH2:2][CH3:1])[SH:4]
product: CC(=O)[C:3]([SiH3])([CH3:1])[CH2:2][SH:4]
bonds: broken C1–C2, C3–S4; formed C1–C3, C2–S4
reaction energy: -0.9 ± 0.6 kcal/mol
barrier: 89.2 ± 0.6 kcal/mol

reactant: N#C[CH2:3][C:1]1([O-])C=CC(=O)C=[C:2]1N
product: N#C[CH2:3][C:2]1(N)C=C([O-])C=C[C:1]1=O
bonds: broken C1–C3; formed C2–C3
reaction energy: +2.5 ± 0.8 kcal/mol
barrier: 16.1 ± 0.8 kcal/mol

reactant: N#C[CH2:3][C:1]1([O-])C(N)=CC(=O)C=[CH:2]1
product: N#C[CH2:3][CH:2]1C=C([O-])C=C(N)[C:1]1=O
bonds: broken C1–C3; formed C2–C3
reaction energy: +0.2 ± 0.8 kcal/mol
barrier: 17.4 ± 0.8 kcal/mol

reactant: N#C[CH2:3][C:2]1([O-:1])C=CC(=O)C=C1N
product: N#C[CH2:3][O:1][c:2]1ccc([O-])cc1N
bonds: broken C2–C3; formed O1–C3
reaction energy: +3.0 ± 0.8 kcal/mol
barrier: 65.7 ± 0.9 kcal/mol

reactant: N#CCC1([O-])C=CC(=[O:1])C=C1[NH2:2]
product: N#CCC1([O-])C=CC([OH:1])=CC1=[NH:2]
bonds: broken N2–H3; formed O1–H3
reaction energy: +18.3 ± 0.8 kcal/mol
barrier: 86.5 ± 0.9 kcal/mol

reactant: O[CH:3]1CCC[CH+:1][CH2:2]1
product: [OH+]=[C:3]1CCC[CH2:1][CH2:2]1
bonds: broken C2–H4, C3–H5; formed C1–H4, C2–H5
reaction energy: -34.2 ± 0.3 kcal/mol
barrier: 7.0 ± 0.3 kcal/mol

reactant: S=NC#C[O:1][CH2:2]N1CN1
product: C1N[N+]1=[CH2:2].S=NC#C[O-:1]
bonds: broken O1–C2
reaction energy: +21.6 ± 2.1 kcal/mol
barrier: 24.3 ± 2.1 kcal/mol

reactant: S=NC#[C:1]OCN1N[CH2:2]1
product: [S-][N+]#C[C@H:1]1OCN2N[C@@H:2]21
bonds: broken C2–H3; formed C1–C2, C1–H3
reaction energy: -56.0 ± 0.7 kcal/mol
barrier: 26.5 ± 0.7 kcal/mol

reactant: S=NC#[C:1]OCN1C[NH:2]1
product: [S-][N+]#C[CH:1]1OCN2C[N:2]21
bonds: broken N2–H3; formed C1–N2, C1–H3
reaction energy: -50.1 ± 0.7 kcal/mol
barrier: 26.8 ± 0.7 kcal/mol

reactant: C([N:2]=[S:1])#[C:3]OCN1CN1
product: C(#[N:2])[C:3](OCN1CN1)=[S:1]
bonds: broken S1–N2; formed S1–C3
reaction energy: -66.2 ± 0.7 kcal/mol
barrier: 44.0 ± 0.6 kcal/mol

reactant: S=NC#COC[N:1]1N[CH2:2]1
product: S=NC#COC/[N:1]=[NH+]/[CH2-:2]
bonds: broken N1–C2
reaction energy: +6.0 ± 2.1 kcal/mol
barrier: 47.3 ± 2.1 kcal/mol

reactant: BC/[CH:1]=[C:2](\Cl)C(=C)C(C)=[NH:3]
product: BC[CH2:1][C:2]1(Cl)C(=C)C(C)=[N:3]1
bonds: broken N3–H4; formed C1–H4, C2–N3
reaction energy: +9.6 ± 0.7 kcal/mol
barrier: 95.0 ± 0.7 kcal/mol

reactant: C=C(C1([SH:3])CCC1=O)[C:1](C)=[O:2]
product: C=C1[C@]2(CCC2=O)[S:3][C@@:1]1(C)[OH:2]
bonds: broken S3–H4; formed C1–S3, O2–H4
reaction energy: +9.2 ± 0.8 kcal/mol
barrier: 37.7 ± 0.8 kcal/mol

reactant: CC(=O)[C:2](C1([SH:3])CCC1=O)=[CH2:1]
product: CC(=O)[C@:2]1([CH3:1])[C@]2(CCC2=O)[S:3]1
bonds: broken S3–H4; formed C1–H4, C2–S3
reaction energy: -1.4 ± 0.8 kcal/mol
barrier: 56.2 ± 2.1 kcal/mol

reactant: C=C(C(C)=O)[C:1]1(S)[CH2:2][CH2:3][C:4]1=O
product: C=C(C(C)=O)[C:1](S)=[CH2:2].O=[C:4]=[CH2:3]
bonds: broken C1–C4, C2–C3
reaction energy: +27.5 ± 0.8 kcal/mol
barrier: 57.9 ± 0.8 kcal/mol

reactant: CC(=O)C(=[CH2:1])[C:2]1(S)C[CH2:3][C:4]1=O
product: CC(=O)/C([CH3:1])=[C:2](\S)C[CH:3]=[C:4]=O
bonds: broken C2–C4, C3–H5; formed C1–H5
reaction energy: +3.6 ± 0.8 kcal/mol
barrier: 64.8 ± 0.9 kcal/mol

reactant: C=C(C(C)=O)[C:1]1([SH:2])C(=O)C[CH2:3]1
product: C=C(C(C)=O)[C:1](C(=O)C[CH3:3])=[S:2]
bonds: broken C1–C3, S2–H4; formed C3–H4
reaction energy: -3.5 ± 0.8 kcal/mol
barrier: 67.6 ± 0.8 kcal/mol

reactant: C=C(C(C)=O)C1(S)C[CH2:1]C1=[O:2]
product: C=C(C(C)=O)C1(S)C[CH:1]=C1[OH:2]
bonds: broken C1–H3; formed O2–H3
reaction energy: +13.2 ± 0.8 kcal/mol
barrier: 85.4 ± 0.8 kcal/mol